Calculated relative energies of isomers, kcal/mol (gas phase, no zero-point energy; best shapes found; machine-learned potential, ±0.6 kcal/mol)

| isomer | energy |
|---|---|
| C/C=C\C1CC(C)=NO1 | 0 |
| CC1=C[C@H]2C[C@]1(C)NO2 | 7 |
| C[C@H]1[C@H]2C=C[C@]1(C)NO2 | 10 |
| C[C@H]1C=CC[C@]1(C)N=O | 10 |